Computed reactions, easiest found (electronic energies, gas phase; products apart; closed-shell steps only)

Start: CCC(C)CC#CN
- C=C=CN.C=CCC: activation energy 60.2 ± 0.6 kcal/mol, reaction energy 25.0 ± 0.6 kcal/mol
- CCC(C)CC=C=N: activation energy 74.9 ± 0.6 kcal/mol, reaction energy -10.5 ± 0.6 kcal/mol
- CCC(C)C=C=C=N.[H][H]: activation energy 87.6 ± 0.6 kcal/mol, reaction energy 36.3 ± 0.6 kcal/mol

Start: CC1CC=C1OCBr
- C=C/C(=C\C)OCBr: activation energy 42.0 ± 0.6 kcal/mol, reaction energy -5.5 ± 0.6 kcal/mol
- C[C@@]12C[C@@H]1[C@H]2OCBr: activation energy 111.0 ± 2.1 kcal/mol, reaction energy 18.1 ± 0.6 kcal/mol

Start: C/N=C(\C)CC(N)=O
- C/N=C(\C)CC(=N)O: activation energy 47.1 ± 0.6 kcal/mol, reaction energy 12.9 ± 0.6 kcal/mol
- C/N=C(C)/C=C(\N)O: activation energy 57.1 ± 0.6 kcal/mol, reaction energy 13.0 ± 0.6 kcal/mol
- C=C1CC(N)(O)N1C: activation energy 57.9 ± 0.6 kcal/mol, reaction energy 28.8 ± 0.6 kcal/mol